Computed reactions and their energies (electronic energies, gas phase; relative to separate molecules; products apart, ions in contact; from a machine-learned potential)

C=C(C)C#CC(F)S

| product | reaction energy (kcal/mol) |
|---|---|
| C=C(C)C#CC=S.F | 6 ± 1 |
| CC(C)=C=C1SC1F | 3 ± 1 |
| C=C(C)/C=C1/SC1F | -11 ± 1 |
| CC(=C=C=CF)CS | 8 ± 1 |
| CC(=C=C=CS)CF | 5 ± 1 |
| C=C(C)C1[C-]2C(F)[S+]21 | 36 ± 1 |

CN(C)C.O=[N+]([O-])/C=C\[SiH3]

| product | reaction energy (kcal/mol) |
|---|---|
| C[N+](C)(C)/C=C\[SiH3].O=N[O-] | 23 ± 1 |
| C[N+](C)(C)[SiH2]/C=C\N([O-])O | 0 ± 1 |
| C=[N+](C)C.[O-]N(O)/C=C\[SiH3] | 40 ± 2 |
| C[N+](C)(C)[O-].O=N/C=C\[SiH3] | 37 ± 1 |

C#CN=N.CSc1ccco1

| product | reaction energy (kcal/mol) |
|---|---|
| C#CN1N[C@@H]2C=C[C@@]1(SC)O2 | -8 ± 1 |
| CS[C@@]12C=C[C@@H](O1)C(N=N)=C2 | -28 ± 1 |
| CSC1=C[C@@H]2NN=C=C[C@@H]2O1 | -13 ± 1 |
| CS[C@@]12C=C=NN[C@@H]1C=CO2 | -13 ± 1 |
| CS[C@@]12NN=C=C[C@@H]1C=CO2 | -17 ± 1 |